Isomers, calculated energies in kcal/mol (electronic energies, gas phase; best shapes found; ±0.6 kcal/mol)

isomer,energy
NCC1=CCCC1=P,0
NCC1=C(P)CC=C1,1
NCC1=CCC=C1P,2
NCC1=CC=CC1P,2
P[C@H]1CC=C[C@@]12CN2,18

isomer,energy
C=NC(=C)C=C=O,0
CN=C=CC=C=O,10
C/N=C/C=C=C=O,14
C/N=C1/CC1=C=O,25
C=NC1=C(C=O)C1,35
C=NC12CC1=C2O,59

isomer,energy
O=C1CCCO/C1=N\F,0
FC12CCCOC1=NO2,10
FN1OC2=C1OCCC2,70

isomer,energy
C=CC(N)(Cl)CC1CC1,0
C[C@H]1C2(CC2)C[C@]1(N)Cl,1
C[C@H]1N[C@]1(Cl)CC1CC1,13